Loss of hydrogen chloride: 6 computed examples (electronic energies, gas phase; closed-shell steps only; from a machine-learned potential, ±3 kJ/mol)

(barrier; kJ/mol)
C=C1OC[C@@H](C)N[C@@H]1Cl>>C=C1C=NC(C)CO1.Cl  75
NC[C@@H](ON)[C@H](N)Cl>>Cl.N=CC(CN)ON  116
C=C=C(CC)C(S)(Cl)C#N>>C=C=C(CC)C(=S)C#N.Cl  164
CC(C)(N)C1=CCN1Cl>>CC(C)(N)C1=CC=N1.Cl  179
CC(Cl)=C=C=C(N)Br>>C=C=C=C=C(N)Br.Cl  269
C[C@@H]1C[C@]1(Cl)[C@@H](O)F>>CC1=C(C(O)F)C1.Cl  302